Computed reactions, easiest found (gas phase, electronic energies; relative to separate molecules; products apart, ions in contact; closed-shell steps only; from a machine-learned potential)

Reactions of C=CN(C)C.CC(C)[SiH2]Cl

| product | barrier (kJ/mol) | reaction energy (kJ/mol) | kind |
|---|---|---|---|
| CN(C)CCC(C)(C)[SiH2]Cl | 377 ± 3 | -76 ± 3 | addition |

Reactions of C=CN(C)C.C[SiH2]Cl

| product | barrier (kJ/mol) | reaction energy (kJ/mol) | kind |
|---|---|---|---|
| CN(C)CC[SiH](C)Cl | 158 ± 2 | -124 ± 2 | addition |
| C=CN(C)C[SiH2]C.Cl | 284 ± 2 | 120 ± 2 |  |
| C=C(N(C)C)[SiH](C)Cl.[H][H] | 292 ± 2 | 18 ± 2 |  |
| C=CN(C)C[SiH](C)Cl.[H][H] | 312 ± 2 | 28 ± 2 |  |
| C[SiH2]CC=[N+](C)C.[Cl-] | 329 ± 2 | 89 ± 2 | substitution at silicon |
| C.C=CN(C)C[SiH2]Cl | 368 ± 2 | 12 ± 2 |  |

Reactions of C=CN(C)C.CO[SiH2]Cl

| product | barrier (kJ/mol) | reaction energy (kJ/mol) | kind |
|---|---|---|---|
| C=C.CO[SiH](Cl)N(C)C | 181 ± 3 | -93 ± 3 |  |
| CC(CO[SiH2]Cl)N(C)C | 260 ± 3 | -89 ± 3 | addition |
| C=CN(C)C[SiH](Cl)OC.[H][H] | 306 ± 3 | 24 ± 3 |  |

Reactions of C=CN(C)C.CC[SiH2]Cl

| product | barrier (kJ/mol) | reaction energy (kJ/mol) | kind |
|---|---|---|---|
| CC[SiH](Cl)CCN(C)C | 154 ± 3 | -120 ± 3 | addition |
| CC[Si@H](Cl)[C@@H](C)N(C)C | 245 ± 3 | -98 ± 3 | addition |
| C=C(N(C)C)[SiH](Cl)CC.[H][H] | 298 ± 3 | 17 ± 3 |  |
| C.C=CN(C)[SiH](Cl)CC | 335 ± 3 | -143 ± 3 |  |

Reactions of C=C(C)[SiH2]Cl.C=CN(C)C

| product | barrier (kJ/mol) | reaction energy (kJ/mol) | kind |
|---|---|---|---|
| C=C(CCCN(C)C)[SiH2]Cl | 134 ± 3 | -77 ± 3 | addition |
| C=C(CC(C)N(C)C)[SiH2]Cl | 153 ± 3 | -75 ± 3 | addition |
| C/C(CCCN(C)C)=[SiH]\Cl | 163 ± 3 | 20 ± 3 | addition |
| C/C(CC(C)N(C)C)=[SiH]\Cl | 176 ± 3 | 18 ± 3 | addition |

Reactions of C=CN(C)C.Cl[SiH2]Cc1ccccc1

| product | barrier (kJ/mol) | reaction energy (kJ/mol) | kind |
|---|---|---|---|
| CN(C)[C@H]1C[C@H]2C=C[C@@H]1C(C[SiH2]Cl)=C2 | 157 ± 4 | 29 ± 4 | [4+2] cycloaddition |

Reactions of C=CN(C)C.Cl[SiH2]Oc1ccccc1

| product | barrier (kJ/mol) | reaction energy (kJ/mol) | kind |
|---|---|---|---|
| CN(C)[C@H]1C[C@@H]2C=C[C@H]1C(O[SiH2]Cl)=C2 | 152 ± 4 | 28 ± 4 | [4+2] cycloaddition |

Reactions of CC(=O)O.CC(=O)[SiH2]Cl

| product | barrier (kJ/mol) | reaction energy (kJ/mol) | kind |
|---|---|---|---|
| CC(=O)OC(C)(O)[SiH2]Cl | 34 ± 3 | -54 ± 3 | addition |
| CC(=O)[Si@H](Cl)O[C@@H](C)O | 133 ± 3 | -119 ± 3 | addition |
| C=C(OC(C)(O)O)[SiH2]Cl | 156 ± 3 | 32 ± 3 | addition |

Reactions of CC(=O)O.Cl[SiH2]Cl

| product | barrier (kJ/mol) | reaction energy (kJ/mol) | kind |
|---|---|---|---|
| CC(O)(Cl)O[SiH2]Cl | 104 ± 2 | 23 ± 2 |  |
| CC(O)O[SiH](Cl)Cl | 121 ± 2 | -128 ± 2 | addition |
| CC=O.O[SiH](Cl)Cl | 166 ± 2 | -83 ± 2 |  |
| CC(=O)Cl.O[SiH2]Cl | 167 ± 2 | 36 ± 2 |  |
| CC(=O)O[SiH](Cl)Cl.[H][H] | 182 ± 2 | -75 ± 2 |  |

Reactions of CC(=O)O.O=C(O)C[SiH2]Cl

| product | barrier (kJ/mol) | reaction energy (kJ/mol) | kind |
|---|---|---|---|
| CC(O)(O)OC(=O)C[SiH2]Cl | 156 ± 3 | 6 ± 3 | addition |
| CC(O)(O)O/C(O)=C\[SiH2]Cl | 169 ± 3 | 104 ± 3 | addition |
| CC(=O)OC(=O)C[SiH2]Cl.O | 185 ± 3 | 51 ± 3 |  |
| C=C(O)OC(O)(O)C[SiH2]Cl | 190 ± 3 | 135 ± 3 | addition |

Reactions of CC(=O)O.N#C[SiH2]Cl

| product | barrier (kJ/mol) | reaction energy (kJ/mol) | kind |
|---|---|---|---|
| CC(=O)OC(=N)[SiH2]Cl | 113 ± 2 | -1 ± 2 | addition |
| C[C@H](O)O[Si@H](Cl)C#N | 123 ± 2 | -125 ± 2 | addition |
| C[C@H](O)O[Si@@H](Cl)C#N | 125 ± 2 | -126 ± 2 | addition |
| O[SiH2]Cl.[C-]#[N+]C(C)=O | 187 ± 2 | 42 ± 2 |  |
| CC(=O)O[SiH](Cl)C#N.[H][H] | 188 ± 2 | -72 ± 2 |  |
| CC(O)(O)N=C=[SiH]Cl | 222 ± 3 | 202 ± 2 | addition |

Reactions of CC(=O)O.NC(=O)[SiH2]Cl

| product | barrier (kJ/mol) | reaction energy (kJ/mol) | kind |
|---|---|---|---|
| C[C@H](O)O[Si@H](Cl)C(N)=O | 76 ± 3 | -135 ± 3 | addition |
| CC(O)(O)OC(=N)[SiH2]Cl | 90 ± 3 | 44 ± 3 | addition |